Computed barriers and reaction energies (electronic energies, gas phase; relative to separate molecules; products apart, ions in contact; closed-shell steps only; from a machine-learned potential)

COC/[CH:1]=[CH:2]/C=O.[SiH4:3] → COC[CH2:1][CH:2](C=O)[SiH3:3] (addition): broken Si3-H4; formed C1-H4, C2-Si3; barrier 44.2 ± 0.6 kcal/mol; ΔE -29.1 ± 0.6 kcal/mol

COC/[CH:1]=[CH:2]/C=O.[SiH4:3] → COC[CH:1]([CH2:2]C=O)[SiH3:3] (addition): broken Si3-H4; formed C1-Si3, C2-H4; barrier 55.4 ± 0.6 kcal/mol; ΔE -26.8 ± 0.6 kcal/mol

COC/[CH:1]=C/C=[O:2].[SiH4:3] → COC[CH2:1]/C=C/[O:2][SiH3:3] (addition): broken Si3-H4; formed C1-H4, O2-Si3; barrier 59.8 ± 0.6 kcal/mol; ΔE -40.8 ± 0.6 kcal/mol

CC/[CH:3]=C/[CH2:4]F.NC(NO)[CH:2]=[CH2:1] → CC[C@@H:3](/C=[CH:4]/F)[C@H:2]([C@@H](N)NO)[CH3:1] (addition): broken C4-H5; formed C1-H5, C2-C3; barrier 38.3 ± 0.8 kcal/mol; ΔE -20.8 ± 0.8 kcal/mol

C(C=[O:2])=[CH2:1].[ClH:3] → C(=C/[OH:2])/[CH2:1][Cl:3] (addition): broken Cl3-H4; formed C1-Cl3, O2-H4; barrier 14.1 ± 0.4 kcal/mol; ΔE -8.8 ± 0.3 kcal/mol

C=C[CH:1]=[O:2].[ClH:3] → C=C[CH:1]([OH:2])[Cl:3] (addition): broken Cl3-H4; formed C1-Cl3, O2-H4; barrier 21.5 ± 0.4 kcal/mol; ΔE -7.4 ± 0.3 kcal/mol

C(C=[O:2])=[CH2:1].[ClH:3] → C(=C\[OH:2])/[CH2:1][Cl:3] (addition): broken Cl3-H4; formed C1-Cl3, O2-H4; barrier 38.3 ± 0.3 kcal/mol; ΔE -8.4 ± 0.4 kcal/mol

O=C[CH:2]=[CH2:1].[ClH:3] → O=C[CH2:2][CH2:1][Cl:3] (addition): broken Cl3-H4; formed C1-Cl3, C2-H4; barrier 44.1 ± 0.4 kcal/mol; ΔE -16.3 ± 0.3 kcal/mol

O=C[CH:2]=[CH2:1].[ClH:3] → O=C[CH:2]([CH3:1])[Cl:3] (addition): broken Cl3-H4; formed C1-H4, C2-Cl3; barrier 44.1 ± 0.3 kcal/mol; ΔE -16.7 ± 0.3 kcal/mol

C#CC/[CH:1]=[CH:2]/C=O.[O+](=[O:3])[O-:4] → C#CC[C@@H:1]1[C@@H:2](C=O)[O:4]O[O:3]1 ([3+2] cycloaddition): formed C1-O3, C2-O4; barrier 5.2 ± 0.5 kcal/mol; ΔE -51.3 ± 0.4 kcal/mol

O=C/C=C/C[C:1]#[CH:2].[O+](=[O:3])[O-:4] → O=C/C=C/C[C:1]1=[CH:2][O:4]O[O:3]1 ([3+2] cycloaddition): formed C1-O3, C2-O4; barrier 7.8 ± 0.5 kcal/mol; ΔE -63.3 ± 0.4 kcal/mol

CN(C)[CH:3]=[CH2:2].CP(C)C[NH2:1] → CN(C)[CH2:3][CH2:2][NH:1]CP(C)C (addition): broken N1-H4; formed N1-C2, H4-C3; barrier 63.0 ± 0.7 kcal/mol; ΔE -14.1 ± 0.7 kcal/mol

FC(F)/[CH:1]=C/C=[O:2].[OH2:3] → FC(F)[CH:1](/C=C\[OH:2])[OH:3] (addition): broken O3-H4; formed C1-O3, O2-H4; barrier 27.7 ± 0.6 kcal/mol; ΔE -8.5 ± 0.6 kcal/mol

O=C/[CH:2]=[CH:1]/C(F)F.[OH2:3] → O=C[CH:2]([CH2:1]C(F)F)[OH:3] (addition): broken O3-H4; formed C1-H4, C2-O3; barrier 59.7 ± 0.6 kcal/mol; ΔE -14.0 ± 0.6 kcal/mol

CCC#C[CH2:1][CH:2](SC)[Br:3] → CCC#C/[CH:1]=[CH:2]\SC.[BrH:3] (loss of hydrogen bromide): broken C1-H4, C2-Br3; formed Br3-H4; barrier 37.5 ± 0.6 kcal/mol; ΔE 15.7 ± 0.6 kcal/mol

CCC#C[CH2:1][CH:2](SC)[Br:3] → CCC#C/[CH:1]=[CH:2]/SC.[BrH:3] (loss of hydrogen bromide): broken C1-H4, C2-Br3; formed Br3-H4; barrier 39.4 ± 0.6 kcal/mol; ΔE 17.1 ± 0.7 kcal/mol

CCC#C[CH2:1][CH:2]([Br:3])[S:4]C → CCC#C/[CH:1]=[CH:2]\[SH+:4]C.[Br-:3] (loss of bromide): broken C1-H5, C2-Br3; formed S4-H5; barrier 73.3 ± 0.6 kcal/mol; ΔE 36.1 ± 0.7 kcal/mol

CC[C:1]#C[CH2:2][CH:3](Br)[S:4][CH3:5] → Br[CH:3]=[S:4].CC[C:1](=C=[CH2:2])[CH3:5] (fragmentation): broken C2-C3, S4-C5; formed C1-C5; barrier 81.4 ± 0.7 kcal/mol; ΔE 22.7 ± 0.6 kcal/mol

CCC#CC[CH:1]([Br:2])[S:3][CH3:4] → CCC#CC[CH:1]=[S:3].[Br:2][CH3:4] (loss of bromomethane): broken C1-Br2, S3-C4; formed Br2-C4; barrier 81.5 ± 0.7 kcal/mol; ΔE 22.9 ± 0.6 kcal/mol

S=N[CH:1]1C[SiH2:2]1 → [S-][N+]#[C:1]C[SiH3:2] (rearrangement): broken C1-Si2, C1-H3; formed Si2-H3; barrier 29.2 ± 2.0 kcal/mol; ΔE -25.2 ± 2.0 kcal/mol

C1([N:2]=[S:1])[CH2:3][SiH2:4]1 → C12[N:2]([S:1][CH2:3]1)[SiH2:4]2 (rearrangement): broken C3-Si4; formed S1-C3, N2-Si4; barrier 49.2 ± 2.0 kcal/mol; ΔE -8.1 ± 2.0 kcal/mol

CC(C)(C)/C=[CH:1]/[CH:2]=O.N[NH2:3] → CC(C)(C)C=[CH2:1].N[NH:3][CH:2]=O (exchange): broken C1-C2, N3-H4; formed C1-H4, C2-N3; barrier 63.4 ± 0.7 kcal/mol; ΔE -11.1 ± 0.7 kcal/mol

C1CC(C[NH2:1])C1.O[CH:3]=[O:2] → O[CH:3]([NH:1]CC1CCC1)[OH:2] (addition): broken N1-H4; formed N1-C3, H4-O2; barrier 32.5 ± 0.6 kcal/mol; ΔE -1.5 ± 0.6 kcal/mol

C1CC(C[NH2:1])C1.O=[CH:2][OH:3] → O=[CH:2][NH:1]CC1CCC1.[OH2:3] (exchange): broken N1-H4, C2-O3; formed N1-C2, H4-O3; barrier 36.6 ± 0.6 kcal/mol; ΔE -6.8 ± 0.6 kcal/mol

C[P:3](C)(C)=[CH2:2].NCC[OH:1] → C[P:3](C)(C)([O:1]CCN)[CH3:2] (addition): broken O1-H4; formed O1-P3, H4-C2; barrier 3.2 ± 0.6 kcal/mol; ΔE -19.6 ± 0.6 kcal/mol

C[P:3](C)(C)=[CH2:2].OCC[NH2:1] → C[P:3](C)C.OCC[NH:1][CH3:2] (exchange): broken N1-H4, C2-P3; formed N1-C2, H4-C2; barrier 58.0 ± 0.6 kcal/mol; ΔE -19.8 ± 0.6 kcal/mol

CC[CH2:1][CH2:2]/C(OC)=C(/C)[OH:3] → CC[CH3:1].COC(C(C)=[O:3])=[CH2:2] (fragmentation): broken C1-C2, O3-H4; formed C1-H4; barrier 71.1 ± 0.4 kcal/mol; ΔE 5.9 ± 0.4 kcal/mol

CCC[CH2:1]/[C:2](=C(/C)O)[O:3]C → CCC[CH:1]=[C:2]=C(C)O.C[OH:3] (loss of methanol): broken C1-H4, C2-O3; formed O3-H4; barrier 79.2 ± 0.4 kcal/mol; ΔE 28.4 ± 0.5 kcal/mol

CCCC/C(OC)=[C:1](/[CH3:2])[OH:3] → CCCCC(OC)=[C:1]=[CH2:2].[OH2:3] (loss of water): broken C1-O3, C2-H4; formed O3-H4; barrier 84.6 ± 0.4 kcal/mol; ΔE 26.1 ± 0.4 kcal/mol